Cycloaddition: 6 computed examples (gas phase, no zero-point energy; relative to separate molecules; from a machine-learned potential, ±0.8 kcal/mol)

barrier, reaction energy in kcal/mol
C=COc1ccccc1.O=[O+][O-] → C=COC1=C[C@@H]2OOO[C@@H]2C=C1: 11.8, -23.9
C=Cc1ccc(C(F)(F)F)cc1.O=[O+][O-] → C=C[C@@]12C=CC(C(F)(F)F)=C[C@@H]1OOO2: 13.2, -20.0
C=Cc1ccc(C(F)(F)F)cc1.O=[O+][O-] → C=CC1=C[C@@H]2OOO[C@]2(C(F)(F)F)C=C1: 13.6, -22.5
C=COc1ccccc1.O=[O+][O-] → C=CO[C@@]12C=CC=C[C@@H]1OOO2: 13.7, -27.3
C=Cc1ccncc1.C=P → C1=CC2=CCCPC2C=N1: 14.7, -19.0
C=Cc1ccc(OC)cc1.C=P → COC1=CC2PCCC=C2C=C1: 16.5, -20.0